Calculated reaction energies (electronic energies, gas phase; reactants and products apart; closed-shell steps only; ±0.5 kcal/mol)

{
  "reactant": "C=NC/C(=C/C)C(=C)CN",
  "reactions_kcal_mol": [
    {
      "product": "C=C/C(CN=C)=C(\\C)CN",
      "reaction_energy": 0,
      "type": "[1,5] hydrogen shift"
    },
    {
      "product": "C=C=C(CC)CN=C.C=N",
      "reaction_energy": 34
    },
    {
      "product": "C=[NH+][CH-]/C(=C/C)C(=C)CN",
      "reaction_energy": 20,
      "type": "[1,2] hydrogen shift"
    },
    {
      "product": "C/C=C1/C=NCCC1CN",
      "reaction_energy": -28
    }
  ]
}

* * *

{
  "reactant": "C/N=N/C1CO1",
  "reactions_kcal_mol": [
    {
      "product": "CN1N=CCO1",
      "reaction_energy": 3,
      "type": "[1,3] shift of a group"
    },
    {
      "product": "CN/N=C\\C=O",
      "reaction_energy": -26
    },
    {
      "product": "CN1COC=N1",
      "reaction_energy": -26,
      "type": "[1,3] shift of a group"
    },
    {
      "product": "C/N=N/C(C)=O",
      "reaction_energy": -29
    },
    {
      "product": "CN/N=C1\\CO1",
      "reaction_energy": 11,
      "type": "[1,3] hydrogen shift"
    },
    {
      "product": "C=NNC1CO1",
      "reaction_energy": 1,
      "type": "[1,3] hydrogen shift"
    },
    {
      "product": "C=N/N=C/CO",
      "reaction_energy": -18
    },
    {
      "product": "C=N/N=C/OC",
      "reaction_energy": -18
    },
    {
      "product": "C=N/N=C1\\CO1.[H][H]",
      "reaction_energy": 35,
      "type": "loss of hydrogen"
    }
  ]
}

* * *

{
  "reactant": "CP[C@@H]1CCC(=O)[C@@H]1C",
  "reactions_kcal_mol": [
    {
      "product": "CPC1CCC(O)=C1C",
      "reaction_energy": 8,
      "type": "[1,3] hydrogen shift"
    },
    {
      "product": "C=CC(CCC=O)PC",
      "reaction_energy": 24
    },
    {
      "product": "C/C=C(\\CCC=O)PC",
      "reaction_energy": 21
    },
    {
      "product": "CCC(CC=C=O)PC",
      "reaction_energy": 24
    },
    {
      "product": "CCC(PC)C(C)=C=O",
      "reaction_energy": 22
    },
    {
      "product": "C=C[C@@H](PC)[C@@H](C)C=O",
      "reaction_energy": 23
    }
  ]
}

* * *

{
  "reactant": "COCC(NN)C(C)C",
  "reactions_kcal_mol": [
    {
      "product": "CO/C=C\\C(C)C.NN",
      "reaction_energy": 19
    }
  ]
}

* * *

{
  "reactant": "C=N/N=C(\\C)CC",
  "reactions_kcal_mol": [
    {
      "product": "C=NN/C(C)=C/C",
      "reaction_energy": 8,
      "type": "[1,3] hydrogen shift"
    },
    {
      "product": "C=NN/C(C)=C\\C",
      "reaction_energy": 7,
      "type": "[1,3] hydrogen shift"
    },
    {
      "product": "C=NNC1(C)CC1",
      "reaction_energy": 17
    },
    {
      "product": "C/C=C(C)/N=N/C",
      "reaction_energy": 5,
      "type": "[1,5] hydrogen shift"
    }
  ]
}

* * *

{
  "reactant": "C1=C2NSOC12.C1OCC2=C1N2",
  "reactions_kcal_mol": [
    {
      "product": "C1OC[C@@]2([C@H]3C4=NSO[C@H]43)N[C@@H]12",
      "reaction_energy": -103,
      "type": "addition"
    }
  ]
}

* * *

{
  "reactant": "C#CCOC(=C)O",
  "reactions_kcal_mol": [
    {
      "product": "C=C=CCC(=O)O",
      "reaction_energy": -38,
      "type": "[3,3] sigmatropic shift"
    },
    {
      "product": "C#CCO.C=C=O",
      "reaction_energy": 13,
      "type": "loss of ketene"
    },
    {
      "product": "C#CCOC(C)=O",
      "reaction_energy": -26,
      "type": "[1,3] hydrogen shift"
    },
    {
      "product": "C=C1COC(=C)O1",
      "reaction_energy": -28
    },
    {
      "product": "C=C=COC(=C)O",
      "reaction_energy": 0,
      "type": "[1,3] shift of a group"
    }
  ]
}

* * *

{
  "reactant": "C#CCC(Cl)C/C=C/C",
  "reactions_kcal_mol": [
    {
      "product": "C#CC/C=C\\C=C\\C.Cl",
      "reaction_energy": 16,
      "type": "loss of hydrogen chloride"
    },
    {
      "product": "C=C1CC(Cl)C/C1=C/C",
      "reaction_energy": -32
    },
    {
      "product": "C#C[C@@H]1[C@@H](C)CC[C@@H]1Cl",
      "reaction_energy": -16
    }
  ]
}